Easiest computed reactions found for CS/C=C\CCl, by partner (gas phase, no zero-point energy; relative to separate molecules)

| partner | products | barrier (kcal/mol) | reaction energy (kcal/mol) |
|---|---|---|---|
| 1,3-butadiene | CS[C@@H]1CC=CC[C@@H]1CCl | 23.8 ± 0.7 | -43.9 ± 0.7 |
| phenol | CS[C@@H](CCCl)[C@H]1C=CC=CC1=O | 33.5 ± 0.9 | -4.1 ± 0.9 |
| hydrogen cyanide | CSC(C=N)/C=C/Cl | 38.9 ± 0.6 | -7.5 ± 0.6 |
| hydrogen fluoride | CSC(F)CCCl | 39.6 ± 0.5 | -14.0 ± 0.5 |
| phosphine | CSC(P)CCCl | 40.8 ± 2.1 | -24.1 ± 0.5 |